Calculated reactions (electronic energies, gas phase; products apart)

C=[C:1]=C1C2=C(C[N:2]1[O:3][CH3:4])C2=S>>C=[CH:1]C1=[N:2]CC2=C1C2=S.[O:3]=[CH2:4]
broken N2–O3, C4–H5; formed C1–H5
Ea = 1.09 ± 0.03 eV, ΔE = -1.94 ± 0.03 eV

C=[C:1]=C1C2=C(CN1OC)C2=[S:2]>>C=[C:1]1C2=C3C(=C3[S:2]1)CN2OC
formed C1–S2
Ea = 2.25 ± 0.03 eV, ΔE = +2.05 ± 0.10 eV

C=[C:1]=C1C2=C(C2=S)[CH2:2]N1OC>>C=[CH:1]C1=C2C(=S)C2=[CH:2]N1OC
broken C2–H3; formed C1–H3
Ea = 2.72 ± 0.04 eV, ΔE = -1.30 ± 0.03 eV

C=[C:1]=C1C2=C(C2=S)[CH2:2][N:3]1[O:4][CH3:5]>>C=[CH:1]C1=C2C(=S)C2=[CH:2][NH:3]1.[O:4]=[CH2:5]
broken C2–H6, N3–O4, C5–H7; formed C1–H7, N3–H6
Ea = 2.96 ± 0.03 eV, ΔE = -2.33 ± 0.03 eV